Calculated reaction path (gas phase, electronic energies; machine-learned potential, ±2 kJ/mol)

CO/N=C(/C)CCF → C=C/C(C)=N\OC.F (loss of hydrogen fluoride)

Start (Å)
C -0.331 -1.806 2.281
O 0.004 -1.231 1.028
N -0.097 0.164 1.160
C 0.267 0.763 0.090
C 0.187 2.253 0.086
C 0.743 0.047 -1.142
C -0.408 -0.497 -1.961
F -1.187 0.558 -2.428
H 0.351 -1.460 3.055
H -0.232 -2.879 2.150
H -1.354 -1.556 2.559
H 1.170 2.682 -0.115
H -0.482 2.584 -0.709
H -0.177 2.616 1.043
H 1.328 0.727 -1.761
H 1.373 -0.794 -0.852
H -0.043 -1.042 -2.831
H -1.047 -1.140 -1.362

Saddle point (Å), 267 kJ/mol above the start
C 0.116 -1.978 2.462
O 0.291 -1.370 1.192
N 0.036 -0.001 1.331
C 0.113 0.607 0.207
C -0.160 2.076 0.202
C 0.470 -0.087 -1.057
C -0.517 -0.317 -2.025
F 0.076 1.121 -3.138
H 0.816 -1.567 3.187
H 0.311 -3.035 2.310
H -0.904 -1.833 2.818
H 0.740 2.623 -0.084
H -0.925 2.321 -0.534
H -0.484 2.402 1.187
H 0.670 0.781 -2.030
H 1.291 -0.789 -1.019
H -0.370 -1.061 -2.792
H -1.510 0.093 -1.928

Product (Å), +30 kJ/mol from the start
C 0.847 -1.656 2.653
O 0.510 -1.348 1.308
N -0.112 -0.104 1.297
C -0.441 0.280 0.113
C -1.117 1.611 0.025
C -0.180 -0.508 -1.093
C -0.579 -0.131 -2.317
F 1.972 1.669 -2.040
H 1.548 -0.923 3.049
H 1.310 -2.637 2.621
H -0.047 -1.682 3.272
H -0.538 2.300 -0.589
H -2.108 1.513 -0.422
H -1.221 2.027 1.022
H 1.362 0.976 -1.987
H 0.355 -1.436 -0.960
H -0.370 -0.746 -3.180
H -1.130 0.785 -2.483

Bond lengths, start to saddle to product (Å; atoms in order): C6-H15 1.09, 1.32, 2.32; C7-F8 1.39, 1.91, 3.14; F8-H15 2.61, 1.30, 0.92